[R]CC(=O)O with silane: calculated barriers for 17 substituents R (gas phase, electronic energies; reactants and products apart; lowest routes found; machine-learned potential)

R = amino: NCC(=O)O.[SiH4] → NCC(=O)O[SiH3].[H][H]

R,barrier / kJ/mol,reaction energy / kJ/mol
nitro,185 ± 2,-65 ± 2
chloro,190 ± 2,-63 ± 2
fluoro,191 ± 2,-65 ± 2
bromo,191 ± 2,-64 ± 2
formyl,192 ± 2,-62 ± 2
methoxy,194 ± 2,-60 ± 2
cyanomethyl,194 ± 2,-63 ± 2
H,195 ± 1,-63 ± 1
amino,197 ± 2,-58 ± 2
acetyl,197 ± 2,-61 ± 2
4-pyridyl,198 ± 3,-64 ± 3
isopropyl,199 ± 2,-63 ± 2
silyl,202 ± 2,-59 ± 2
ethyl,203 ± 2,-63 ± 2
propargyl,204 ± 2,-63 ± 2
allyl,208 ± 2,-63 ± 2
dihydroxyboryl,221 ± 2,-62 ± 2